Lowest calculated barriers found (gas phase, electronic energies; products apart; from a machine-learned potential)

**C#COC(O)CC**
→ C=C=O.CCC=O: activation energy 19.9 ± 0.3 kcal/mol; ΔE -19.9 ± 0.3 kcal/mol  (loss of ketene)
→ C/C=C/O.C=C=O: activation energy 32.8 ± 0.3 kcal/mol; ΔE -11.2 ± 0.3 kcal/mol  (loss of ketene)
→ C/C=C\O.C=C=O: activation energy 32.9 ± 0.3 kcal/mol; ΔE -11.4 ± 0.3 kcal/mol  (loss of ketene)
→ C#CO.CCC=O: activation energy 41.4 ± 0.3 kcal/mol; ΔE +13.7 ± 0.3 kcal/mol
→ CCC(O)C=C=O: activation energy 47.9 ± 0.3 kcal/mol; ΔE -32.4 ± 0.3 kcal/mol  ([1,3] shift of a group)

* * *

**CCOC1(N)C=C(C)C1**
→ C=C(C)/C=C(\N)OCC: activation energy 34.1 ± 0.6 kcal/mol; ΔE -9.2 ± 0.6 kcal/mol  (ring opening)
→ CC1C=C(N)C1.CC=O: activation energy 45.0 ± 0.6 kcal/mol; ΔE +6.6 ± 0.6 kcal/mol  (loss of acetaldehyde)
→ CC1=CC(=N)C1.CCO: activation energy 51.0 ± 0.6 kcal/mol; ΔE +12.7 ± 0.6 kcal/mol  (loss of ethanol)
→ C=C(C)CC(=N)OCC: activation energy 58.1 ± 0.7 kcal/mol; ΔE -22.0 ± 0.6 kcal/mol